Calculated relative energies of isomers, kcal/mol (gas phase, no zero-point energy; best shapes found; from a machine-learned potential, ±0.6 kcal/mol)

| isomer | energy |
|---|---|
| CCC1CNCO[Si]1(C)C | 0 |
| CCC(CNC=O)[SiH](C)C | 24 |
| CCC(C/N=C/O)[SiH](C)C | 35 |

| isomer | energy |
|---|---|
| CCOC1=CSNCC1 | 0 |
| CCOC(C=S)CC=N | 9 |
| C=C/C(=C\SN)OCC | 11 |
| C=NS/C=C(\C)OCC | 12 |
| C=C([CH-]/[S+]=N\C)OCC | 36 |

| isomer | energy |
|---|---|
| COC1NCN=C1C | 0 |
| C=NC(C)C(=N)OC | 4 |
| C/C=N/C/N=C/OC | 10 |
| C=C1NCNC1OC | 10 |
| C=NC(OC)C(C)=N | 16 |

| isomer | energy |
|---|---|
| CCC1=C(C)SCCC1O | 0 |
| CC/C=C(\C)SC/C=C\O | 20 |
| C=C[C@H](O)[C@@H](CC)C(C)=S | 21 |

| isomer | energy |
|---|---|
| CCCC1=NC(=S)CC1 | 0 |
| CCCC1=CCC(S)=N1 | 4 |
| CCCC1C=CC(S)=N1 | 5 |
| CCCC1=NC(S)=CC1 | 6 |
| SC1=NC2(CCC2)CC1 | 10 |
| C[C@H]1C[C@@]12CCC(S)=N2 | 13 |
| CCCC1=[NH+]C([S-])=CC1 | 19 |

| isomer | energy |
|---|---|
| CC(C=O)COC=N | 0 |
| N=COCCCC=O | 0 |
| N=COC[C@H]1C[C@H]1O | 18 |